Isomers, calculated energies in kcal/mol (gas phase, no zero-point energy; best shapes found; ±0.6 kcal/mol)

C/N=C1/[C@H](Cl)CC[C@@H]1NC < C=N/C(=C/NC)C(Cl)CC < CC[C@H](Cl)C1=NC[C@@H]1NC
0.0, 12.5, 17.8

CBOC(C)OCc1ccc(Cl)cc1 < C[BH2-]O/C(C)=[O+]\Cc1ccc(Cl)cc1 < BO[C@]1(C)OCC2=CC=C(Cl)[C@H](C)[C@@H]21
0.0, 25.6, 26.7

CSc1cccc([O-])c1 < CSc1[c-]c(O)ccc1 < [CH2-]Sc1cccc(O)c1 < CSc1cc[c-]c(O)c1
0.0, 32.7, 36.1, 37.5

C[C@]1(O)CC[C@H](CS)N1 < CC(=O)CCC(N)CS < C/C(O)=C\CC(N)CS
0.0, 4.1, 15.4